Computed reactant, transition state and product (electronic energies, gas phase; from a machine-learned potential, ±3 kJ/mol)

N#CCC1C=CC=CC1 → N#CCC1=CC=CCC1 ([1,5] hydrogen shift)

18
reactant, positions in Å
N 0.29 -0.30 -3.83
C 0.69 -0.49 -2.77
C 1.17 -0.71 -1.40
C 0.43 0.16 -0.39
C 1.04 0.02 0.98
C 0.32 0.31 2.07
C -1.08 0.73 1.94
C -1.74 0.53 0.80
C -1.06 -0.16 -0.35
H 2.24 -0.49 -1.38
H 1.05 -1.76 -1.15
H 0.55 1.21 -0.70
H 2.08 -0.26 1.07
H 0.76 0.26 3.06
H -1.57 1.19 2.79
H -2.78 0.79 0.71
H -1.18 -1.25 -0.23
H -1.52 0.11 -1.30

18
transition state, 186 kJ/mol above the reactant
N 0.12 0.39 -3.68
C 0.61 -0.04 -2.73
C 1.21 -0.58 -1.50
C 0.40 -0.24 -0.28
C 1.04 -0.20 0.98
C 0.31 0.19 2.09
C -0.95 0.74 1.85
C -1.48 0.64 0.55
C -1.07 -0.60 -0.22
H 2.22 -0.20 -1.41
H 1.27 -1.66 -1.62
H -0.28 1.08 -0.17
H 2.12 -0.29 1.04
H 0.78 0.28 3.06
H -1.41 1.39 2.58
H -2.42 1.13 0.32
H -1.29 -1.55 0.28
H -1.51 -0.59 -1.22

18
product, -4 kJ/mol relative to the reactant
N 0.70 0.34 -3.65
C 0.95 -0.24 -2.69
C 1.23 -0.98 -1.45
C 0.50 -0.40 -0.27
C 1.15 0.01 0.83
C 0.41 0.50 1.99
C -0.88 0.84 1.87
C -1.57 0.75 0.54
C -1.00 -0.39 -0.30
H 2.31 -0.98 -1.28
H 0.92 -2.02 -1.62
H -1.43 1.70 0.01
H 2.23 -0.04 0.87
H 0.93 0.60 2.93
H -1.42 1.24 2.72
H -2.64 0.62 0.67
H -1.36 -1.35 0.08
H -1.36 -0.30 -1.33

Bond lengths, start to saddle to product (Å; atoms in order): C4-H12 1.10, 1.48, 2.87; C8-H12 2.82, 1.48, 1.10